Calculated reactions, lowest barriers found (gas phase, electronic energies; reactants and products apart; closed-shell steps only; from a machine-learned potential)

Reactions of CS(=O)(=O)COC=O

| product | barrier (kcal/mol) | reaction energy (kcal/mol) | kind |
|---|---|---|---|
| C=O.CS(=O)OC=O | 51 ± 1 | 27 ± 1 | loss of formaldehyde |
| CS(=O)(O)=COC=O | 57 ± 1 | 47 ± 1 |  |
| C=S1(=O)COC(O)O1 | 61 ± 1 | 51 ± 1 |  |
| C=S(=O)(O)COC=O | 65 ± 1 | 47 ± 1 | [1,3] hydrogen shift |
| CS1(=O)=COC(O)O1 | 65 ± 1 | 61 ± 1 |  |
| CS1(=O)(OC=O)CO1 | 68 ± 1 | 56 ± 1 |  |

Reactions of C/N=C(\F)C1(N)CCCC1

| product | barrier (kcal/mol) | reaction energy (kcal/mol) | kind |
|---|---|---|---|
| C/N=C1\CCCCC1=N.F | 61 ± 1 | 16 ± 1 | loss of hydrogen fluoride |
| CNC1(F)NC12CCCC2 | 64 ± 1 | 18 ± 1 |  |
| CCCCC(=N)/C(F)=N/C | 102 ± 1 | 10 ± 1 |  |

Reactions of C=C[C@@]12C[C@@H](BN1)C(=C)S2

| product | barrier (kcal/mol) | reaction energy (kcal/mol) | kind |
|---|---|---|---|
| C=CC1=[NH+][BH-]2SC(=C)C2C1 | 32 ± 1 | 8 ± 1 |  |
| C=CC1=CC(C(=C)S)BN1 | 43 ± 1 | 7 ± 1 |  |
| C=CC1=NBC(C(=C)S)C1 | 67 ± 1 | 25 ± 1 |  |
| C=CC1=NBC(C(C)=S)C1 | 79 ± 1 | 18 ± 1 |  |
| C=CC1=NBC(C)C(=C)S1 | 107 ± 1 | 16 ± 1 |  |

Reactions of C=C(S)P(C)O.CN1C(=N)C1=O

| product | barrier (kcal/mol) | reaction energy (kcal/mol) | kind |
|---|---|---|---|
| CC(=[SH+])P(C)[O-].CN1C(=N)C1=O | 36 ± 1 | 3 ± 1 |  |

Reactions of CC(N)(S)C1=NCNCC1=O

| product | barrier (kcal/mol) | reaction energy (kcal/mol) | kind |
|---|---|---|---|
| CC([NH3+])([S-])C1=NCNCC1=O | 26 ± 1 | 13 ± 1 | [1,3] hydrogen shift |
| C[C@@]1(N)S[C@]2(O)CNCN=C21 | 79 ± 1 | 3 ± 1 |  |
| C=C(O)/C(=N\C=N)C(C)(N)S | 86 ± 1 | 16 ± 1 |  |

Reactions of C=C(S)[SiH2]C.C=CC(O)C=C

| product | barrier (kcal/mol) | reaction energy (kcal/mol) | kind |
|---|---|---|---|
| C=CC(O)CCCC(=S)[SiH2]C | 23 ± 1 | -25 ± 1 | addition |
| C=C[C@@H](O)[C@H](C)CC(=S)[SiH2]C | 26 ± 1 | -27 ± 1 | addition |
| C=CC(O)C1CC[C-]([SiH2]C)[SH+]1 | 28 ± 1 | 8 ± 1 | [3+2] cycloaddition |
| C=CC(C=C)OC(C)(S)[SiH2]C | 45 ± 1 | -13 ± 1 | addition |
| C=CC(O)CCSC(=C)[SiH2]C | 57 ± 1 | -26 ± 1 | addition |

Reactions of C=CN1CSC1=C

| product | barrier (kcal/mol) | reaction energy (kcal/mol) | kind |
|---|---|---|---|
| C=C[N+](=C)C(=C)[S-] | 33 ± 1 | 24 ± 1 | ring opening |
| C=C=NC=C.C=S | 49 ± 1 | 32 ± 1 | retro-[2+2] cycloaddition |
| C#CSC/N=C/C | 62 ± 1 | 13 ± 1 |  |
| C=CN(C=C)C=S | 107 ± 2 | -11 ± 1 |  |

Reactions of O=COCc1ccc(Cl)cc1

| product | barrier (kcal/mol) | reaction energy (kcal/mol) | kind |
|---|---|---|---|
| C=C1C=CC(Cl)=CC1OC=O | 57 ± 1 | 30 ± 1 | [3,3] sigmatropic shift |
| C=C1C=CC(Cl)=CC1.O=C=O | 64 ± 1 | 11 ± 1 | loss of carbon dioxide |
| Cc1ccc(Cl)cc1.O=C=O | 74 ± 1 | -21 ± 1 | loss of carbon dioxide |
| ClC1=C[C@@H]2C3=C[C@H]1O[C@H]2OC3 | 78 ± 1 | 66 ± 1 |  |
| O=C1OCC2=CCC(Cl)=CC12 | 89 ± 1 | 15 ± 1 |  |